Calculated start, saddle point and product (electronic energies, gas phase; machine-learned potential, ±0.7 kcal/mol)

C=C=C(CCCC)N(C)N → C=CCC.CC#CN(C)N

Reactant (Å):
C -0.906 2.701 -0.415
C -0.294 1.556 -0.584
C 0.403 0.450 -0.736
C 1.323 -0.086 0.332
C 0.946 0.311 1.754
C -0.384 -0.266 2.235
C -0.416 -1.789 2.237
N 0.416 -0.267 -1.965
C -0.320 0.368 -3.044
N -0.002 -1.614 -1.742
H -1.902 2.751 0.011
H -0.440 3.637 -0.697
H 2.330 0.271 0.103
H 1.346 -1.169 0.225
H 0.916 1.400 1.830
H 1.740 -0.029 2.424
H -1.191 0.115 1.606
H -0.576 0.104 3.243
H -0.319 -2.190 1.228
H -1.353 -2.159 2.653
H 0.399 -2.193 2.839
H -0.187 -0.226 -3.946
H -1.393 0.448 -2.822
H 0.074 1.366 -3.212
H 0.364 -2.171 -2.503
H -1.021 -1.660 -1.789

Transition state (Å), 58 kcal/mol above it:
C -0.685 2.217 0.429
C -0.647 1.560 -0.836
C -0.103 0.475 -1.235
C 0.664 -0.558 0.100
C 0.658 -0.072 1.417
C -0.272 -0.584 2.480
C 0.452 -1.513 3.455
N 0.206 -0.127 -2.451
C -0.075 0.733 -3.591
N -0.395 -1.415 -2.561
H -1.680 2.408 0.825
H -0.076 3.120 0.488
H 1.626 -0.579 -0.398
H 0.057 -1.437 -0.091
H -0.165 1.432 1.107
H 1.531 0.472 1.764
H -1.103 -1.111 2.007
H -0.706 0.243 3.048
H 0.848 -2.386 2.940
H -0.216 -1.851 4.246
H 1.289 -0.994 3.923
H 0.287 0.246 -4.496
H -1.148 0.935 -3.688
H 0.445 1.678 -3.457
H 0.117 -1.921 -3.271
H -1.354 -1.309 -2.890

Product (Å), at 27 kcal/mol:
C -1.079 2.333 0.381
C -0.919 1.544 -0.836
C -0.701 0.860 -1.805
C 1.497 -0.484 0.553
C 1.521 -0.328 1.875
C 0.426 -0.759 2.801
C 0.897 -1.826 3.787
N -0.415 0.086 -2.887
C -0.757 0.696 -4.166
N -0.911 -1.239 -2.720
H -2.128 2.485 0.631
H -0.613 3.311 0.268
H 2.319 -0.159 -0.069
H 0.647 -0.927 0.049
H -0.592 1.827 1.215
H 2.392 0.125 2.340
H -0.414 -1.135 2.215
H 0.063 0.105 3.363
H 1.233 -2.716 3.257
H 0.098 -2.114 4.468
H 1.732 -1.460 4.385
H -0.328 0.095 -4.965
H -1.842 0.761 -4.307
H -0.333 1.696 -4.206
H -0.360 -1.836 -3.323
H -1.877 -1.280 -3.041

Changing bonds at start, saddle and product (Å; atoms numbered as listed): C3-C4 1.51, 1.85, 3.49; C5-H15 1.09, 1.74, 3.09; C1-H15 3.17, 1.16, 1.09


N#Cc1ccc(CC(=N)O)cc1 → N#Cc1ccc(CC(N)=O)cc1 ([1,3] hydrogen shift)

Reactant (Å):
C 0.230 -1.405 -1.270
C 0.440 -0.590 -2.521
N 0.463 0.666 -2.672
O 0.623 -1.402 -3.583
C 0.012 -0.571 -0.042
C 1.099 -0.093 0.690
C 0.909 0.702 1.810
C -0.388 1.030 2.209
C -0.593 1.851 3.368
N -0.759 2.514 4.303
C -1.484 0.562 1.484
C -1.278 -0.231 0.366
H -0.621 -2.064 -1.447
H 1.100 -2.051 -1.150
H 0.311 1.141 -1.788
H 0.751 -0.822 -4.344
H 2.104 -0.348 0.380
H 1.752 1.067 2.376
H -2.484 0.820 1.801
H -2.128 -0.595 -0.196

Transition state (Å), 35 kcal/mol above it:
C 0.222 -1.529 -1.227
C 0.444 -0.766 -2.495
N 0.489 0.519 -2.700
O 0.636 -1.350 -3.625
C 0.007 -0.648 -0.029
C 1.097 -0.147 0.682
C 0.910 0.693 1.769
C -0.386 1.041 2.157
C -0.588 1.905 3.284
N -0.750 2.603 4.194
C -1.484 0.546 1.454
C -1.281 -0.294 0.368
H -0.634 -2.183 -1.394
H 1.088 -2.177 -1.090
H 0.367 1.222 -1.987
H 0.688 -0.050 -3.874
H 2.101 -0.417 0.382
H 1.755 1.079 2.320
H -2.484 0.816 1.763
H -2.134 -0.679 -0.176

Product (Å), at -11 kcal/mol:
C 0.224 -1.625 -1.202
C 0.449 -0.977 -2.567
N 0.460 0.378 -2.604
O 0.612 -1.664 -3.555
C 0.017 -0.692 -0.046
C 1.108 -0.170 0.652
C 0.925 0.721 1.700
C -0.367 1.102 2.064
C -0.563 2.023 3.146
N -0.721 2.766 4.020
C -1.468 0.586 1.379
C -1.270 -0.302 0.332
H -0.634 -2.285 -1.324
H 1.089 -2.264 -1.032
H 0.311 0.933 -1.784
H 0.601 0.825 -3.491
H 2.110 -0.468 0.373
H 1.773 1.118 2.239
H -2.465 0.879 1.671
H -2.124 -0.704 -0.196

Changing bonds at start, saddle and product (Å; atoms numbered as listed): O4-H16 0.96, 1.32, 2.49; N3-H16 2.26, 1.32, 1.00


[BH3-]O/C(=[O+]\C)C(C)Cl → BO[C@@H](OC)[C@@H](C)Cl ([1,3] hydrogen shift)

Reactant (Å):
C 0.876 1.668 -1.068
C -0.295 0.718 -1.187
Cl -0.098 -0.408 -2.561
C -0.541 -0.135 0.034
O 0.276 -0.756 0.700
O -1.814 -0.158 0.359
C -2.160 -0.990 1.485
H 0.732 2.315 -0.201
H 1.807 1.127 -0.949
H 0.917 2.285 -1.961
H -1.218 1.254 -1.382
H -1.874 -2.017 1.280
H -1.647 -0.637 2.375
H -3.232 -0.894 1.586
B 1.922 -0.963 0.540
H 2.110 -1.064 -0.641
H 2.088 -1.967 1.171
H 2.371 0.031 1.047

Transition state (Å), 11 kcal/mol above it:
C 1.032 1.743 -1.111
C -0.258 0.956 -1.085
Cl -0.481 0.058 -2.604
C -0.394 0.035 0.113
O 0.121 0.355 1.234
O -1.421 -0.774 0.019
C -1.722 -1.603 1.157
H 1.165 2.263 -0.166
H 1.878 1.081 -1.271
H 0.988 2.467 -1.921
H -1.115 1.626 -1.007
H -1.093 -2.486 1.117
H -1.545 -1.057 2.079
H -2.767 -1.868 1.048
B 1.314 -0.675 0.882
H 0.983 -1.003 -0.286
H 1.187 -1.632 1.585
H 2.344 -0.077 0.845

Product (Å), at -29 kcal/mol:
C 1.107 1.489 -1.453
C -0.254 0.879 -1.205
Cl -0.825 0.064 -2.691
C -0.250 -0.149 -0.087
O 0.354 0.448 1.057
O -1.555 -0.485 0.200
C -1.672 -1.606 1.057
H 1.417 2.067 -0.585
H 1.847 0.714 -1.647
H 1.066 2.146 -2.318
H -0.997 1.635 -0.966
H -1.168 -2.475 0.629
H -1.256 -1.395 2.044
H -2.732 -1.814 1.156
B 1.327 -0.186 1.738
H 0.335 -1.033 -0.371
H 1.712 -1.255 1.367
H 1.760 0.366 2.697

Changing bonds at start, saddle and product (Å; atoms numbered as listed): B15-H16 1.20, 1.26, 2.48; C4-H16 2.89, 1.77, 1.10